Reactions found by calculation (electronic energies, gas phase; products apart; from a machine-learned potential, ±0.03 eV)

reactant: C#CC(=[NH:1])[NH:2]CSCC
product: C#C/C([NH2:1])=[N:2]\CSCC
bonds: broken N2-H3; formed N1-H3
barrier: 2.09 eV
reaction energy: +0.01 eV

reactant: C#CC(=N)[NH:1][CH2:2][S:3]CC
product: C#CC(=N)[N:1]=[CH2:2].CC[SH:3]
bonds: broken N1-H4, C2-S3; formed S3-H4
barrier: 2.54 eV
reaction energy: +1.22 eV

reactant: C#[C:1][C:2](=N)[NH:3]CSCC
product: C#[CH:1].CCSC[N:3]=[C:2]=N
bonds: broken C1-C2, N3-H4; formed C1-H4
barrier: 3.54 eV
reaction energy: +1.12 eV

reactant: CCSC[NH:3]C(=N)[C:2]#[CH:1]
product: CCSC[N:3]1C(=N)[C:2]1=[CH2:1]
bonds: broken N3-H4; formed C1-H4, C2-N3
barrier: 3.71 eV
reaction energy: +0.86 eV